Computed reactions and their energies (gas phase, no zero-point energy; products apart; ±3 kJ/mol)

CN1P(C)C(=N)CC1(O)CF
* CNP(C)C(=N)CC(=O)CF, ΔE = 20 kJ/mol
* C=C(N)P(C)N(C)C(=O)CF, ΔE = -8 kJ/mol
* Cn1c(CF)cc(=N)p1C.O, ΔE = 35 kJ/mol
* CN1/C(=C/F)CC(=N)P1C.O, ΔE = 64 kJ/mol
* CPN(C)C(O)(CF)CC#N, ΔE = 23 kJ/mol

C=C[Si@](C)(SCl)[C@](C)(F)S
* C[C@@](F)(S)[Si@@](C)(Cl)[C@H]1CS1, ΔE = -99 kJ/mol
* C=C[Si](C)(SCl)C(C)=S.F, ΔE = 34 kJ/mol
* C=C[Si@](C)(Cl)S[C@](C)(F)S, ΔE = -149 kJ/mol
* C[C@@]1(F)SCC[Si@]1(C)SCl, ΔE = -81 kJ/mol
* C=C[Si](C)(SCl)C(=C)F.S, ΔE = 88 kJ/mol
* C.C=C[Si](C)(SCl)C(F)=S, ΔE = 66 kJ/mol